Ring closure (ring of 4): 12 computed examples (gas phase, no zero-point energy; closed-shell steps only)

(reaction energy; kcal/mol)
C=C(S)C(=S)CC | CCC1=C(S)CS1 | 0.6 ± 0.5
C=C=C/N=C/C(=S)C(=S)Br | C=C1C=NC1C(=S)C(=S)Br | -3.2 ± 0.7
CCC(=S)/C(C)=C(/C)F | CCC1=C(C)C(C)(F)S1 | -0.7 ± 0.6
CCOC(=S)C1=C(Br)SCS1 | CCOC1=C2SCSC2(Br)S1 | 18.4 ± 0.8
C=NC(=C)C(O)CN | NCC(O)C1=NCC1 | 0.3 ± 0.6
C=N/C(CN)=C(/C)CF | CC1(CF)CN=C1CN | -1.4 ± 0.6
OCCCC1(C#CF)CON1 | OCCCC12[C-]=C(F)[NH+]1OC2 | 30.4 ± 0.8
C/N=N\C=C\P | CN1N=CC1P | 1.2 ± 0.4
C=NC1=C(OC(C)Cl)C[SiH2]C1 | C[C@H](Cl)O[C@]12CN=C1C[SiH2]C2 | 9.3 ± 0.8
C=C1C(C)=C(Cl)S[SiH]2[BH2-][S+]12 | CC1=C2CC1(Cl)S[SiH]1[BH2-][S+]21 | 25.3 ± 0.7
CN[C@](C)(C#CCl)[C@@H](C)O | CC(O)C1(C)[C-]=C(Cl)[NH+]1C | 38.2 ± 0.7
C=C1CC/C1=C(\C)O | CC1(O)CC2=C1CC2 | 42.9 ± 0.3